Computed reactant, transition state and product (electronic energies, gas phase; ±0.06 eV)

C=C(C)C/N=C/C(=C)CC → C=C(C)C/N=C/C1(C)CC1

25
reactant, positions in Å
C -1.945 1.546 0.073
C -1.180 1.964 -0.936
C -1.478 3.211 -1.714
C 0.059 1.235 -1.379
N 0.225 -0.057 -0.747
C 1.224 -0.188 0.030
C 1.520 -1.448 0.719
C 2.601 -1.500 1.510
C 0.600 -2.615 0.515
C -0.702 -2.479 1.304
H -1.714 0.642 0.614
H -2.822 2.105 0.367
H -1.664 2.976 -2.763
H -0.632 3.901 -1.685
H -2.351 3.723 -1.316
H 0.928 1.889 -1.208
H -0.006 1.072 -2.459
H 1.922 0.639 0.213
H 3.235 -0.634 1.646
H 2.875 -2.406 2.031
H 0.366 -2.697 -0.547
H 1.118 -3.526 0.816
H -1.247 -1.592 0.990
H -1.340 -3.346 1.137
H -0.499 -2.403 2.371

25
transition state, 3.40 eV above the reactant
C -1.560 1.619 -0.193
C -0.833 1.944 -1.263
C -1.098 3.181 -2.068
C 0.330 1.115 -1.756
N 0.400 -0.191 -1.144
C 1.064 -0.248 -0.031
C 1.126 -1.428 0.743
C 1.626 -1.494 2.083
C 0.221 -2.600 0.525
C -0.706 -2.582 1.745
H -1.372 0.714 0.367
H -2.369 2.256 0.135
H -1.425 2.916 -3.076
H -0.191 3.780 -2.174
H -1.867 3.794 -1.605
H 1.250 1.695 -1.587
H 0.228 0.989 -2.836
H 1.596 0.628 0.358
H 2.041 -0.592 2.523
H 2.205 -2.383 2.330
H -0.338 -2.508 -0.408
H 0.780 -3.538 0.511
H -1.282 -1.665 1.858
H -1.277 -3.480 1.967
H 0.548 -1.913 2.577

25
product, 0.37 eV relative to the reactant
C -2.256 1.703 0.096
C -1.362 2.102 -0.807
C -1.440 3.431 -1.496
C -0.186 1.259 -1.220
N -0.174 -0.056 -0.617
C 0.813 -0.343 0.125
C 0.988 -1.672 0.754
C 2.009 -1.736 1.860
C 0.861 -2.859 -0.179
C -0.215 -2.572 0.821
H -2.179 0.735 0.569
H -3.085 2.342 0.369
H -1.521 3.302 -2.577
H -0.538 4.019 -1.312
H -2.299 4.003 -1.152
H 0.738 1.816 -1.004
H -0.225 1.127 -2.306
H 1.615 0.385 0.311
H 2.989 -1.410 1.509
H 2.108 -2.756 2.227
H 0.645 -2.633 -1.213
H 1.520 -3.695 -0.000
H -1.139 -2.159 0.446
H -0.288 -3.217 1.684
H 1.720 -1.104 2.699

Changing bonds at start, saddle and product (Å; atoms numbered as listed): C10–H25 1.09, 1.65, 3.07; C7–C10 2.52, 2.38, 1.50; C8–H25 3.34, 1.26, 1.09